Calculated reaction energies (electronic energies, gas phase; products apart; from a machine-learned potential, ±2 kJ/mol)

# C=CSC1CCC1

| product | reaction energy (kJ/mol) | kind |
|---|---|---|
| C1=CCC1.CC=S | 106 |  |
| S=CCC1CCC1 | -12 | [1,3] shift of a group |
| C1=CCC1.C1CS1 | 108 |  |
| C1C[C@H]2CC[C@@H]2S1 | -15 |  |